Calculated reactions, lowest barriers found (electronic energies, gas phase; products apart; from a machine-learned potential)

Reactions of C=CC/C(C)=C(C)\C=N\N

| product | barrier (kJ/mol) | reaction energy (kJ/mol) |
|---|---|---|
| C=CN(N)/C=C(/C)C(=C)C | 213 ± 3 | 47 ± 3 |
| C=C(/C=N/N)[C@]1(C)C[C@@H]1C | 242 ± 3 | 17 ± 3 |
| C=C1CCCC1(C)/C=N/N | 273 ± 9 | -56 ± 3 |
| C/C=C/C(C)=C(C)\C=N\N | 325 ± 3 | -23 ± 3 |


Reactions of CCCC(C)(O)C=C=N

| product | barrier (kJ/mol) | reaction energy (kJ/mol) |
|---|---|---|
| CCC/C(C)=C/C#N.O | 191 ± 3 | -66 ± 3 |
| C=C(C=C=N)CCC.O | 273 ± 3 | 47 ± 3 |
| CC/C=C(\C)C=C=N.O | 276 ± 3 | 55 ± 3 |
| CCCC(C)(O)CC#N | 277 ± 3 | -116 ± 3 |
| C=C=N.CCCC(C)=O | 277 ± 3 | 40 ± 3 |
| C.CCCC(=O)C=C=N | 353 ± 3 | 12 ± 3 |
| CC(=O)C=C=N.CCC | 357 ± 3 | 21 ± 3 |


Reactions of CC(C)[C@]1(O)C[C@H]1Cl

| product | barrier (kJ/mol) | reaction energy (kJ/mol) |
|---|---|---|
| C=CC(=O)C(C)C.Cl | 129 ± 2 | -17 ± 2 |


Reactions of O=NC1=C(Cl)[SiH2]1

| product | barrier (kJ/mol) | reaction energy (kJ/mol) |
|---|---|---|
| ClC1=C=NO[SiH2]1 | 128 ± 9 | -58 ± 9 |